Isomers, calculated energies in kcal/mol (gas phase, electronic energies; best shapes found; from a machine-learned potential, ±0.8 kcal/mol)

| isomer | energy |
|---|---|
| CCC1(C)NC(=N)C(=O)C1=O | 0.0 |
| CCC(C)(N)C(=O)C(=O)C#N | 11.7 |
| CCC1(C)NN=C=C(O)C1=O | 67.0 |